Computed reactions and their energies (electronic energies, gas phase; products apart; ±0.6 kcal/mol)

# O/N=C/C=N/C(O)O
→ N=C/C=N/O.O=CO: reaction energy 1.4 kcal/mol
→ O.O=C/N=C/C=N/O: reaction energy 7.9 kcal/mol
→ N#C/C=N/C(O)O.O: reaction energy -22.6 kcal/mol
→ ON=C=CNC(O)O: reaction energy 22.8 kcal/mol